Calculated barriers for different R in [R]CC(=O)C=C with silane (addition) (electronic energies, gas phase; relative to separate molecules; closed-shell steps only; lowest routes found; machine-learned potential)

R = fluoro: C=CC(=O)CF.[SiH4] → O=C(CF)CC[SiH3]

| R | barrier (kcal/mol) | reaction energy (kcal/mol) |
|---|---|---|
| trimethylsilyl | 50 ± 1 | -31 ± 1 |
| silyl | 52 ± 1 | -31 ± 1 |
| H | 53 ± 1 | -30 ± 1 |
| fluoro | 55 ± 2 | -31 ± 1 |
| chloro | 56 ± 2 | -31 ± 1 |